Computed reactions, easiest found (gas phase, no zero-point energy; products apart; closed-shell steps only)

{
  "reactant": "CC/N=N/C(Cl)OC",
  "reactions_kj_mol": [
    {
      "product": "C=O.CCN/N=C/Cl",
      "reaction_energy": 62,
      "barrier": 214,
      "error": 2,
      "type": "loss of formaldehyde"
    },
    {
      "product": "C/C=[NH+]\\[N-]C(Cl)OC",
      "reaction_energy": 36,
      "barrier": 240,
      "error": 2,
      "type": "[1,2] hydrogen shift"
    },
    {
      "product": "CCN1COC=N1.Cl",
      "reaction_energy": -22,
      "barrier": 244,
      "error": 9,
      "type": "loss of hydrogen chloride"
    },
    {
      "product": "C/C=N/NC(Cl)OC",
      "reaction_energy": -21,
      "barrier": 280,
      "error": 2,
      "type": "[1,3] hydrogen shift"
    },
    {
      "product": "CCN/N=C(\\Cl)OC",
      "reaction_energy": -28,
      "barrier": 281,
      "error": 2,
      "type": "[1,3] hydrogen shift"
    },
    {
      "product": "C/C=N/N=C/Cl.CO",
      "reaction_energy": 39,
      "barrier": 337,
      "error": 2,
      "type": "loss of methanol"
    }
  ]
}
{
  "reactant": "C[C@@H]1C[SiH2][C@@H](N)O[C@H]1Cl",
  "reactions_kj_mol": [
    {
      "product": "C[C@H](C/[SiH]=C/N)[C@@H](O)Cl",
      "reaction_energy": 119,
      "barrier": 265,
      "error": 3
    },
    {
      "product": "C[C@H]1CO[C@](N)(Cl)[SiH2]C1",
      "reaction_energy": -8,
      "barrier": 306,
      "error": 3
    }
  ]
}